Easiest reactions found, calculated (electronic energies, gas phase; reactants and products apart; closed-shell steps only; machine-learned potential)

**O=C(SS)C1(Cl)COC1**

| product | barrier (kJ/mol) | reaction energy (kJ/mol) | kind |
|---|---|---|---|
| S=C(OS)C1(Cl)COC1 | 202 ± 3 | 119 ± 3 | [1,3] shift of a group |
| C=C(Cl)C(=O)SS.C=O | 203 ± 3 | 33 ± 3 | retro-[2+2] cycloaddition |
| O=C1SSCC1(Cl)CO | 215 ± 3 | -132 ± 3 |  |
| O=C(S)SC1(Cl)COC1 | 260 ± 3 | 3 ± 3 |  |
| Cl.O=C(SS)C1=COC1 | 284 ± 3 | 61 ± 3 | loss of hydrogen chloride |

---

**OC#COCS**

| product | barrier (kJ/mol) | reaction energy (kJ/mol) | kind |
|---|---|---|---|
| C=S.O=C=CO | 103 ± 2 | -41 ± 2 |  |
| O[C]C1OCS1 | 158 ± 9 | 33 ± 2 |  |
| C=S.OC#CO | 203 ± 2 | 81 ± 2 |  |

---

**CCN1C=CC1**

| product | barrier (kJ/mol) | reaction energy (kJ/mol) | kind |
|---|---|---|---|
| C=C/C=N/CC | 119 ± 2 | -84 ± 2 | ring opening |
| C=C/C=N\CC | 174 ± 2 | -76 ± 2 | ring opening |
| C1=NCC1.C=C | 228 ± 2 | 62 ± 2 | loss of ethylene |
| C1=CNC1.C=C | 310 ± 2 | 98 ± 2 | loss of ethylene |

---

**CCOC1=CNCC1**

| product | barrier (kJ/mol) | reaction energy (kJ/mol) | kind |
|---|---|---|---|
| C=C.O=C1CCNC1 | 196 ± 2 | 32 ± 2 | loss of ethylene |

---

**C=C1COC(C)S1**

| product | barrier (kJ/mol) | reaction energy (kJ/mol) | kind |
|---|---|---|---|
| C=COCC(=C)S | 248 ± 2 | 81 ± 2 |  |
| C=COCC(C)=S | 257 ± 2 | 65 ± 2 |  |
| CC=O.S=C1CC1 | 268 ± 2 | 170 ± 2 | loss of acetaldehyde |
| C=CSC(=C)CO | 301 ± 2 | 69 ± 2 |  |
| C=C(C)SC(C)=O | 303 ± 2 | -41 ± 2 |  |
| C=CCOC(C)=S | 329 ± 2 | 19 ± 2 |  |
| C=C1COCCS1 | 364 ± 2 | 15 ± 2 |  |

---

**CCC(C)(C)[Si](C)(C)CO**

| product | barrier (kJ/mol) | reaction energy (kJ/mol) | kind |
|---|---|---|---|
| CCC(C)(C)C[Si](C)(C)O | 293 ± 3 | -183 ± 3 |  |
| C.C=C(CC)[Si](C)(C)CO | 363 ± 9 | 72 ± 3 | loss of methane |
| C.CCC(C)(C)/[Si](C)=C/O | 404 ± 3 | 207 ± 3 | loss of methane |
| CC(C)CC[Si](C)(C)CO | 427 ± 3 | -13 ± 3 |  |
| C=C.CC(C)[Si](C)(C)CO | 448 ± 3 | 103 ± 3 | loss of ethylene |

---

**COc1occc1N**

| product | barrier (kJ/mol) | reaction energy (kJ/mol) | kind |
|---|---|---|---|
| CC1(N)C=COC1=O | 172 ± 9 | -100 ± 2 | [1,3] shift of a group |
| CC(=O)/C(N)=C\C=O | 266 ± 3 | -63 ± 3 |  |
| NC1=CCOC12CO2 | 340 ± 2 | 43 ± 2 |  |
| CO[C@]12N[C@H]1C=CO2 | 351 ± 9 | 93 ± 2 |  |
| COC1OC=CC1=N | 352 ± 9 | 11 ± 2 |  |

---

**NC(O)(F)C=C=C=O**

| product | barrier (kJ/mol) | reaction energy (kJ/mol) | kind |
|---|---|---|---|
| F.NC(=O)C=C=C=O | 89 ± 2 | -19 ± 2 | loss of hydrogen fluoride |
| [NH2+]=C(O)C=C=C([O-])F | 131 ± 3 | 10 ± 3 | [1,4] shift of a group |
| N.O=C=C=CC(=O)F | 153 ± 2 | 26 ± 2 | loss of ammonia |
| F.N=C(O)C=C=C=O | 176 ± 3 | 31 ± 2 | loss of hydrogen fluoride |
| C#CC=O.NC(=O)F | 205 ± 2 | 2 ± 2 |  |
| C#CC=O.N=C(O)F | 264 ± 2 | 79 ± 2 |  |

---

**C1=CC2N=C2C1.OSCC#CCl**

| product | barrier (kJ/mol) | reaction energy (kJ/mol) | kind |
|---|---|---|---|
| OSC=C=C(Cl)[C@H]1CCC2=N[C@H]21 | 91 ± 4 | -179 ± 4 | addition |
| OSC=C=C(Cl)[C@H]1CCC2=N[C@@H]21 | 132 ± 4 | -146 ± 4 | addition |
| OSC/C(=C\Cl)[C@H]1C=CC2=N[C@@H]21 | 163 ± 4 | -173 ± 4 | addition |

---

**C=C1CC2(C)C=C(O1)SC2**

| product | barrier (kJ/mol) | reaction energy (kJ/mol) | kind |
|---|---|---|---|
| C=C=C.CC1=CC(=O)SC1 | 112 ± 3 | -151 ± 3 | retro-[4+2] cycloaddition |
| C=C([O-])CC1(C)C=C=[S+]C1 | 162 ± 9 | 77 ± 9 | ring opening |
| C=C1CC2(C)[CH-][S+]=C(C2)O1 | 198 ± 3 | 8 ± 9 | hydrogen shift |

---

**CN1C(=S)OC1(F)S**

| product | barrier (kJ/mol) | reaction energy (kJ/mol) | kind |
|---|---|---|---|
| CN=C=S.O=C(F)S | 115 ± 2 | -45 ± 2 | retro-[2+2] cycloaddition |
| C/N=C(\F)S.O=C=S | 131 ± 2 | -67 ± 2 | retro-[2+2] cycloaddition |
| CN(C(O)=S)C(F)=S | 174 ± 2 | -53 ± 2 |  |
| CN(C(=O)S)C(F)=S | 200 ± 2 | -73 ± 2 |  |

---

**C=C(C=C=N)C(C)=C=N**

| product | barrier (kJ/mol) | reaction energy (kJ/mol) | kind |
|---|---|---|---|
| C/C(C#N)=C(/C)C=C=N | 158 ± 3 | -122 ± 3 | [1,5] hydrogen shift |
| CC1C(=N)C/C1=C/C#N | 227 ± 3 | -109 ± 3 |  |
| C/C(C#N)=C(\C)C=C=N | 272 ± 3 | -120 ± 3 | [1,5] hydrogen shift |
| C=C(C=C=N)C1(C)C=N1 | 274 ± 3 | 76 ± 3 |  |